Calculated barriers (gas phase, no zero-point energy; relative to separate molecules)

reaction, barrier (kJ/mol)
CC1(C)SO[C@@H]2N[C@@H]21>>CC1(C)SC1NC=O  184 ± 2
CC1(C)SO[C@@H]2N[C@@H]21>>CC1(C)C(C=N)S1=O  254 ± 9
CC1(C)SO[C@@H]2N[C@@H]21>>CC1(C)CN=COS1  258 ± 2
CC1(C)SO[C@@H]2N[C@@H]21>>CC(C)(SO)C1C=N1  265 ± 2
CC1(C)SO[C@@H]2N[C@@H]21>>C=C(C)[C@H]1N[C@H]1OS  293 ± 2
CC1(C)SO[C@@H]2N[C@@H]21>>C[C@@H]1CSO[C@@H]2N[C@H]12  369 ± 3
C=CCC(O)N(C)CP>>C=CCC=O.CNCP  165 ± 3
C=CCC(O)N(C)CP>>C=CC.CN(C=O)CP  190 ± 3
C=CCC(O)N(C)CP>>CN(CP)C1CCCO1  324 ± 3
CC1=COC(O)C1>>CC(C=O)CC=O  186 ± 1
CC1=COC(O)C1>>C/C(=C/O)CC=O  187 ± 1
CC1=COC(O)C1>>Cc1ccoc1.O  262 ± 1
CC1=COC(O)C1>>C/C(C=O)=C/CO  275 ± 1
CC1=COC(O)C1>>CC(C)=COC=O  360 ± 1
C/C=C(C)\C=C(\C)Br>>C=C/C(C)=C\C(C)Br  174 ± 3
CC1=NCC(C=O)(NS)S1>>CC(=S)NC/C(C=O)=[NH+]\[S-]  109 ± 3
CC1=NCC(C=O)(NS)S1>>C/C(S)=N/C/C(C=O)=N\S  245 ± 3
CC1=NCC(C=O)(NS)S1>>C=NC1(C)OC=C(NS)S1  268 ± 3
CC1=NCC(C=O)(NS)S1>>C=O.Cc1ncc(NS)s1  288 ± 3
CC1=NCC(C=O)(NS)S1>>C[C@@]12N=C[C@@](NS)(S1)[C@@H]2O  341 ± 3
C/C(O)=N\NC=O>>C/C(O)=N\N=C\O  180 ± 2
C/C(O)=N\NC=O>>C/C(O)=[NH+]\N=C/[O-]  273 ± 2
C/C(O)=N\NC=O>>CC1(O)NN=CO1  307 ± 2
C/C(O)=N\NC=O>>CC1(O)N=NCO1  307 ± 2
CC1=CC(F)(CS)CC1>>CC1=C/C(=C\S)CC1.F  213 ± 3
CC1=CC(F)(CS)CC1>>C=S.CC1C=C(F)CC1  217 ± 3
CC1=CC(F)(CS)CC1>>C[C@@]12CC[C@@](F)(CS1)C2  242 ± 9
CC1=CC(F)(CS)CC1>>C[C@@H]1CC[C@@]2(F)CS[C@@H]12  270 ± 3
C[C@@]1(N)C[C@]12C=CN2>>CC1(N)C/C1=C/C=N  140 ± 3
C[C@@]1(N)C[C@]12C=CN2>>CC(=N)CC1=CCN1  172 ± 2
C[C@@]1(N)C[C@]12C=CN2>>C=C(N)CC1=CCN1  175 ± 2
C[C@@]1(N)C[C@]12C=CN2>>CC(=N)C1(C)C=CN1  223 ± 2
C[C@@]1(N)C[C@]12C=CN2>>CC(N)CC1=CC=N1  252 ± 2
C[C@@]1(N)C[C@]12C=CN2>>CC(C)(N)C1=CC=N1  260 ± 2
C[C@@]1(N)C[C@]12C=CN2>>C[C@@]1([NH3+])[CH-][C@]12C=CN2  291 ± 2
NN1COC(Cl)=C(Br)S1>>C=NN.O=C(Cl)C(=S)Br  65 ± 3
NN1COC(Cl)=C(Br)S1>>N=NCOC(Cl)C(=S)Br  170 ± 3
NN1COC(Cl)=C(Br)S1>>N/N=C\OC(Cl)C(=S)Br  239 ± 3
C[C@@H](O)C[C@]1(N=O)C=CO1>>CC(O)C/C(=C/C=O)N=O  117 ± 3
C[C@@H](O)C[C@]1(N=O)C=CO1>>CC(O)(O)CC1=NC1C=O  196 ± 9
C[C@@H](O)C[C@]1(N=O)C=CO1>>C[C@@H]1C[C@]2(N=O)C[C@H](O1)O2  233 ± 3
C[C@@H](O)C[C@]1(N=O)C=CO1>>C[C@@H]1C[C@@]2(N=O)OC[C@H]2O1  283 ± 3
CN[C@@]1(C)S[C@@H]2CN21>>CN/C(C)=N/CC=S  31 ± 2
CN[C@@]1(C)S[C@@H]2CN21>>C1=NC1.CNC(C)=S  226 ± 2
CBC(C)(C)C.CC=C=C(O)F>>C.CC=C=C(F)OBC(C)(C)C  78 ± 4
CBC(C)(C)C.CC=C=C(O)F>>CB(O)C(C)(C)C.CC=C=CF  116 ± 4